Isomers, calculated energies in kcal/mol (gas phase, no zero-point energy; best shapes found; machine-learned potential, ±0.7 kcal/mol)

O=C(S)ONC(O)C(=O)O  0
O=CC(O)(O)NOC(=O)S  13
O=C(S)ON1C(O)C1(O)O  35
OC(=S)ON1C(O)C1(O)O  43